Substituent effects on [R]C=CC=C with hydrogen bromide (addition), calculated (gas phase, no zero-point energy; relative to separate molecules; lowest routes found; ±0.6 kcal/mol)

R = 4-methoxyphenyl: Br.C=C/C=C/c1ccc(OC)cc1 → COc1ccc(C/C=C/CBr)cc1

| R | barrier (kcal/mol) | reaction energy (kcal/mol) |
|---|---|---|
| hydroxymethyl | 34 | -19 |
| propargyl | 34 | -18 |
| fluoromethyl | 34 | -18 |
| 4-methoxyphenyl | 37 | -14 |
| methylsulfonyl | 38 | -20 |
| methylsulfinyl | 40 | -18 |